Loss of acetaldehyde: 6 computed examples (electronic energies, gas phase; closed-shell steps only; from a machine-learned potential)

(barrier; eV)
C=C(COC(C)O)OC → C=C(CO)OC.CC=O: 2.03 ± 0.02
CCCCN(C)C(C)O → CC=O.CCCCNC: 1.59 ± 0.03
CC(O)N(C)C=C1CC1 → C/N=C\C1CC1.CC=O: 1.85 ± 0.03
CC(O)N(C)C=C1CC1 → CC=O.CNC=C1CC1: 1.86 ± 0.03
C[C@H](CC=N)[C@@H](C)O → CC=O.CCCC=N: 4.03 ± 0.02
C=C(SC)[C@@H](Cl)CN[C@H](C)O → C=C(SC)C(Cl)CN.CC=O: 1.82 ± 0.03